[1,3] hydrogen shift, calculated (gas phase, no zero-point energy; closed-shell steps only)

(barrier, reaction energy; kcal/mol)
[SiH3]C(Cl)C[S-] → [SiH3][C-](Cl)CS: 45.1 ± 0.4, 37.0 ± 0.4
CC(O)=C=CSN → CC(=O)/C=C\SN: 43.7 ± 0.5, -24.1 ± 0.5
Cc1ccc(-c2ccc(N)[nH]2)cc1 → Cc1ccc(-c2ccc([NH3+])[n-]2)cc1: 52.3 ± 0.9, 35.3 ± 0.9
CS(=O)(=O)c1ccc(C=O)[nH]1 → C=S(=O)(O)c1ccc(C=O)[nH]1: 64.5 ± 0.8, 47.6 ± 0.8
[S-]CC(Cl)c1ccco1 → SC[C-](Cl)c1ccco1: 43.5 ± 0.6, 36.4 ± 0.7
N#Cc1ccc(C(Cl)C[S-])cc1 → N#Cc1ccc([C-](Cl)CS)cc1: 34.0 ± 0.8, 13.6 ± 0.8